Easiest reactions found, calculated (gas phase, no zero-point energy; reactants and products apart; closed-shell steps only)

From C#C/C=C/C(=O)Cc1ccc(C)cc1
  C#CC1=CC(=O)CC2=CC1C(C)=CC2   activation energy 88.1 ± 0.6 kcal/mol   ΔE = +41.2 ± 0.6 kcal/mol

From C=C1CNC1(F)C(C)=O
  C=C(O)C1(F)NCC1=C   activation energy 74.2 ± 0.6 kcal/mol   ΔE = +12.1 ± 0.6 kcal/mol  ([1,3] hydrogen shift)
  C#CCN/C(F)=C(/C)O   activation energy 74.8 ± 0.6 kcal/mol   ΔE = +25.6 ± 0.6 kcal/mol

From CSC(C)(O)C#N
  CC(=O)C#N.CS   activation energy 47.4 ± 0.5 kcal/mol   ΔE = +14.2 ± 0.5 kcal/mol  (loss of methanethiol)
  C#N.CSC(C)=O   activation energy 53.8 ± 0.5 kcal/mol   ΔE = +3.6 ± 0.5 kcal/mol  (loss of hydrogen cyanide)
  C=S.CC(O)=C=N   activation energy 58.3 ± 0.5 kcal/mol   ΔE = +56.0 ± 0.5 kcal/mol
  C=C(C#N)SC.O   activation energy 75.6 ± 0.5 kcal/mol   ΔE = +12.7 ± 0.5 kcal/mol  (loss of water)
  C.CSC(=O)C#N   activation energy 91.4 ± 0.5 kcal/mol   ΔE = +7.1 ± 0.5 kcal/mol  (loss of methane)

From C=CC(=O)CN.N
  C=CC(N)(O)CN   activation energy 29.1 ± 0.5 kcal/mol   ΔE = -9.5 ± 0.5 kcal/mol  (addition)
  CC(N)C(=O)CN   activation energy 50.4 ± 0.5 kcal/mol   ΔE = -16.2 ± 0.5 kcal/mol  (addition)
  NC/C=C(/O)CN   activation energy 58.8 ± 0.5 kcal/mol   ΔE = -3.9 ± 0.5 kcal/mol  (addition)

From N#Cc1ccc(C(O)(C#N)CBr)cc1
  N#Cc1ccc(C(=O)CBr)cc1.[C-]#[NH+]   activation energy 58.9 ± 1.0 kcal/mol   ΔE = +27.7 ± 1.0 kcal/mol
  CBr.N#CC(=O)c1ccc(C#N)cc1   activation energy 93.6 ± 1.0 kcal/mol   ΔE = +13.3 ± 1.0 kcal/mol  (loss of bromomethane)

From CC(=O)/C=C/S.NN
  C=CS.CC(=O)NN   activation energy 64.3 ± 0.6 kcal/mol   ΔE = -11.7 ± 0.6 kcal/mol

From C=CC(=O)CC#N
  C=C=NCC=C=O   activation energy 55.5 ± 0.5 kcal/mol   ΔE = +33.3 ± 0.5 kcal/mol  ([3,3] sigmatropic shift)
  C=C/C(O)=C\C#N   activation energy 59.7 ± 0.5 kcal/mol   ΔE = +2.9 ± 0.5 kcal/mol  ([1,3] hydrogen shift)
  C[C@@H]1C(=O)[C@@H]1C#N   activation energy 73.2 ± 2.1 kcal/mol   ΔE = +22.4 ± 0.5 kcal/mol
  C=C=C(O)CC#N   activation energy 74.5 ± 0.5 kcal/mol   ΔE = +24.8 ± 0.5 kcal/mol  ([1,3] hydrogen shift)
  N#CC1CCC1=O   activation energy 77.0 ± 0.5 kcal/mol   ΔE = +2.7 ± 0.5 kcal/mol
  C=CC(=O)C=C=N   activation energy 83.2 ± 0.5 kcal/mol   ΔE = +19.0 ± 0.5 kcal/mol
  C=C=C=O.C=C=N   activation energy 83.9 ± 0.5 kcal/mol   ΔE = +68.3 ± 0.5 kcal/mol

From N#CC(O)CS
  C=S.N=C=CO   activation energy 60.8 ± 0.4 kcal/mol   ΔE = +60.3 ± 0.4 kcal/mol
  O=CCS.[C-]#[NH+]   activation energy 67.8 ± 0.5 kcal/mol   ΔE = +33.7 ± 0.4 kcal/mol
  N=C1SCC1O   activation energy 68.7 ± 0.5 kcal/mol   ΔE = +7.0 ± 0.4 kcal/mol
  C=C(O)C#N.S   activation energy 78.6 ± 0.4 kcal/mol   ΔE = +18.7 ± 0.4 kcal/mol  (loss of hydrogen sulfide)
  CS.N#CC=O   activation energy 97.6 ± 0.4 kcal/mol   ΔE = +23.4 ± 0.4 kcal/mol  (loss of methanethiol)